Dissociation, calculated (gas phase, no zero-point energy; products apart, ions in contact; closed-shell steps only; from a machine-learned potential)

barrier, reaction energy in kJ/mol
CC(=O)OC=[N+]=[N-] → N#N.[CH]OC(C)=O: 60 ± 2, 12 ± 2
CS(=O)(CS(=O)(=O)Cl)=[O+]CO → C=[OH+].CS(=O)(=O)CS(=O)(=O)Cl: 27 ± 3, -26 ± 3
C=NC/N=C/SN → C#[N+]CN=C.N[S-]: 316 ± 9, 283 ± 9
CSCC(N)(CS)C(=N)Cl → C=[S+]C.[NH-]/C(Cl)=C(/N)CS: 294 ± 9, 272 ± 9
[N-]=[N+]=CO → N#N.[CH]O: 46 ± 1, -10 ± 1
C=C1CN2CC[C@@H]1[C@]2(F)Br → C=C1C[N+]2=C(F)C1CC2.[Br-]: 297 ± 9, 269 ± 9